Calculated relative energies of isomers, kcal/mol (gas phase, electronic energies; best shapes found; from a machine-learned potential, ±0.6 kcal/mol)

| isomer | energy |
|---|---|
| C[C@@]12OC[C@H]3CP1CO[C@@H]2S3 | 0.0 |
| C[C@@]12O[C@H]3CCP1[C@H]3O[C@@H]2S | 2.8 |
| C[C@@]12OC=CCP1CO[C@@H]2S | 16.1 |
| C=C1C(S)OCP1C/C=C\O | 21.7 |
| CC1(C=S)OC=CCP1CO | 25.9 |
| CC1=P(=C/C=C\O)COC1S | 60.8 |

| isomer | energy |
|---|---|
| C=C1NN2CCC2(C)N1 | 0.0 |
| C=C/N=N/CCC(C)=N | 3.1 |
| C=C/N=N/CCC(=C)N | 6.1 |
| C=C=NNCCC(C)=N | 11.9 |
| C=C=NNCCC(=C)N | 16.7 |
| C=C=NN1CCC1(C)N | 17.8 |
| CC#[N+][N-]CCC(C)=N | 19.9 |

| isomer | energy |
|---|---|
| CCC1(CC)CCP1C | 0.0 |
| C/C=C(\CC)P(C)CC | 0.5 |
| C/C=C(/CC)CCPC | 5.8 |

| isomer | energy |
|---|---|
| C/C=C/CC/C=C/N | 0.0 |
| C/C=C1/CCC1CN | 7.4 |
| C[C@@H]1NC[C@H]2CC[C@@H]21 | 18.0 |

| isomer | energy |
|---|---|
| O=c1occc(Cl)c1O | 0.0 |
| O=C1OCC=C(Cl)C1=O | 13.7 |
| O=C/C=C(/Cl)C(=O)C=O | 33.6 |

| isomer | energy |
|---|---|
| O=C(S)C1=[S+][BH2-]CSC1O | 0.0 |
| O=CSC[BH2-]/[S+]=C\C(O)=S | 5.5 |
| O=CSC[BH2-][S+]=C=C(O)S | 21.6 |

| isomer | energy |
|---|---|
| CO[C@@H](C#N)N[C@H](C)S | 0.0 |
| CO/C(C=N)=[NH+]\C(C)[S-] | 24.7 |
| COC(=C=N)NC(C)S | 26.7 |

| isomer | energy |
|---|---|
| FC1CCCP1F | 0.0 |
| C[C@@H]1C[C@@H](F)P1F | 15.2 |
| F[C@@H]1CP[C@@H](F)C1 | 24.6 |
| C=CCC(F)PF | 27.2 |

| isomer | energy |
|---|---|
| B[C@@H]1CCN[C@H](C)O1 | 0.0 |
| B/C=C/CNC(C)O | 6.2 |
| BC(O)CC/N=C/C | 10.9 |
| BC(CCN)OC=C | 22.0 |

| isomer | energy |
|---|---|
| CC(SN=O)C(C)(C)O | 0.0 |
| CC(C)(O)C(C)(S)N=O | 2.8 |
| CC(C)(O)C1(C)SN1O | 6.8 |
| CC(C)(O)C(C)([S-])[NH+]=O | 10.7 |